Loss of formaldehyde, calculated (gas phase, no zero-point energy; reactants and products apart; closed-shell steps only)

(barrier, reaction energy; kcal/mol)
O=C(Br)CCO | C=C(O)Br.C=O | 47.4 ± 0.4 | 40.3 ± 0.4
CNC(=C=CCl)OC | C=O.CNC#CCCl | 56.1 ± 0.6 | 20.4 ± 0.6
COCOCO.Cl | C=O.COCO.Cl | 16.6 ± 0.5 | 16.6 ± 0.5
CCOCOCCl | C=O.CCOCCl | 48.2 ± 0.5 | 14.0 ± 0.5
COC(C=O)/C=C/N(C)C | C=O.CN(C)C/C=C/C=O | 49.5 ± 0.7 | 12.7 ± 0.7
COCC(=O)Br | C=C(O)Br.C=O | 67.7 ± 0.4 | 27.2 ± 0.4
C#CCOCOC | C=C=COC.C=O | 59.4 ± 0.3 | 13.6 ± 0.3
OCOCOCF | C=O.OCOCF | 50.9 ± 0.5 | 16.5 ± 0.5
C=CCOCOCCC(=O)O | C=CCOCCC(=O)O.C=O | 71.8 ± 0.4 | 17.0 ± 0.4
O=CC(Cl)/C=C\S | C=O.S=C/C=C/Cl | 51.8 ± 0.5 | 24.7 ± 0.5
OCOC(O)=S | C=O.O=C(O)S | 22.6 ± 0.4 | 11.9 ± 0.4
CN(C)COCOCCO | C=O.COCOCN(C)C | 111.3 ± 0.7 | 22.2 ± 0.7
FC(F)COCOCCl | C=O.FC(F)COCCl | 79.4 ± 0.6 | 16.0 ± 0.6
COCOCCCO | C=O.COCCCO | 78.0 ± 0.3 | 16.3 ± 0.3
O=CC(O)/C=C/Cc1ccccc1 | C=O.O=C/C=C/Cc1ccccc1 | 103.0 ± 0.5 | 18.6 ± 0.5
O=CC/C=C\O | C=CC=O.C=O | 65.5 ± 0.3 | 23.8 ± 0.2
COC1(SN)OC=C1C | C=O.CC1=C(SN)OC1 | 60.0 ± 0.6 | 16.4 ± 0.6
COCOCC(C)=O | C=O.COCC(C)=O | 76.9 ± 0.3 | 16.4 ± 0.3
COC(C=O)/C=C/[SiH3] | C=O.O/C=C/C=C/[SiH3] | 58.5 ± 0.6 | 11.2 ± 0.6
C=C1SNCC1(C)OC | C=O.CC1=C(C)SNC1 | 46.5 ± 0.6 | 10.3 ± 0.6
N=CC([SiH3])CO | C=O.N/C=C/[SiH3] | 45.3 ± 0.5 | 19.6 ± 0.4
O=CC(/C=C/CC(=O)O)CCO | C=O.O=C(O)C/C=C/C=C\CO | 73.7 ± 0.5 | 28.1 ± 0.5